Calculated reactions and barriers (gas phase, no zero-point energy; products apart; closed-shell steps only)

reactant: CO[C@@H]1CC[O:1][C@@H:2]1[CH3:3]
product: COC(CC[OH:1])[CH:2]=[CH2:3]
bonds: broken O1-C2, C3-H4; formed O1-H4
barrier: 2.93 ± 0.01 eV
reaction energy: 0.41 ± 0.01 eV

reactant: C[C@H]1OC[CH2:3][C@H:2]1[O:1]C
product: CC1OC[CH:3]=[CH:2]1.C[OH:1]
bonds: broken O1-C2, C3-H4; formed O1-H4
barrier: 2.98 ± 0.01 eV
reaction energy: 0.72 ± 0.01 eV

reactant: CO[C@H]1[C@@H](C)[O:3][CH2:2][CH2:1]1
product: CO[C@@H]([C@@H](C)[OH:3])[CH:1]=[CH2:2]
bonds: broken C1-H4, C2-O3; formed O3-H4
barrier: 3.59 ± 0.01 eV
reaction energy: 0.33 ± 0.02 eV

reactant: C[O:1][C@@H:2]1CCO[C@@H:3]1C
product: C[O:1][C:3]1(C)OCC[CH2:2]1
bonds: broken O1-C2, C3-H4; formed O1-C3, C2-H4
barrier: 3.80 ± 0.01 eV
reaction energy: -0.44 ± 0.01 eV

reactant: C1C[C@@H]([O:2][CH3:1])[C@@H]([CH3:3])O1
product: C1C[C@@H]([OH:2])[C@@H]([CH2:3][CH3:1])O1
bonds: broken C1-O2, C3-H4; formed C1-C3, O2-H4
barrier: 4.68 ± 0.09 eV
reaction energy: -0.45 ± 0.01 eV

* * *

reactant: C1NC[C:2]1([CH3:1])[OH:3]
product: C1NC[C:2]1=[CH2:1].[OH2:3]
bonds: broken C1-H4, C2-O3; formed O3-H4
barrier: 3.26 ± 0.02 eV
reaction energy: 0.86 ± 0.02 eV

reactant: C[C:1]1([OH:2])CN[CH2:3]1
product: C[C:1]1=[CH:3]NC1.[OH2:2]
bonds: broken C1-O2, C3-H4; formed O2-H4
barrier: 3.30 ± 0.02 eV
reaction energy: 0.78 ± 0.02 eV

reactant: C[C:1]1([OH:2])CN[CH2:3]1
product: C[C:1](CN[CH3:3])=[O:2]
bonds: broken C1-C3, O2-H4; formed C3-H4
barrier: 3.32 ± 0.02 eV
reaction energy: -0.65 ± 0.02 eV

reactant: C1NC[C:2]1([CH3:1])[OH:3]
product: C1NC[C:2]1=[O:3].[CH4:1]
bonds: broken C1-C2, O3-H4; formed C1-H4
barrier: 3.94 ± 0.02 eV
reaction energy: 0.45 ± 0.02 eV

reactant: O[C:2]1([CH3:1])C[NH:4][CH2:3]1
product: O[C:2]C[N:4]=[CH2:3].[CH4:1]
bonds: broken C1-C2, C2-C3, N4-H5; formed C1-H5
barrier: 4.91 ± 0.03 eV
reaction energy: 2.44 ± 0.02 eV